Computed reactions, easiest found (gas phase, electronic energies; reactants and products apart; closed-shell steps only)

reaction, barrier, reaction energy (kcal/mol)
C/N=C(\C)C=N.CC1COPC1>>C/C(=C/N)N(C)P1CC(C)CO1  32.3 ± 2.2  -30.9 ± 0.8
C=C(F)[C@](C)(Cl)[Si@H](C)O>>C/C(F)=C(/C)Cl.C[SiH]=O  41.8 ± 0.7  +40.7 ± 0.6
C=C(F)[C@](C)(Cl)[Si@H](C)O>>C=C(F)C(C)(C)[SiH](O)Cl  43.6 ± 0.6  -29.7 ± 0.6
C=C(F)[C@](C)(Cl)[Si@H](C)O>>C=C(F)C(=C)[SiH](C)O.Cl  44.3 ± 0.7  +15.5 ± 0.6
C=C(F)[C@](C)(Cl)[Si@H](C)O>>C=C=C(C)Cl.C[SiH](O)F  45.8 ± 0.6  -11.0 ± 0.6
C=C(F)[C@](C)(Cl)[Si@H](C)O>>C/C(F)=C(/C)Cl.C=[SiH]O  62.3 ± 0.6  +53.0 ± 0.6
C=C(F)[C@](C)(Cl)[Si@H](C)O>>C#C[C@](C)(Cl)[Si@H](C)O.F  75.1 ± 0.6  +27.0 ± 0.6
N#C[C@H]1C[C@H]1CO>>N=C=CC/C=C/O  58.1 ± 0.5  +19.8 ± 0.5
N#C[C@H]1C[C@H]1CO>>N=C=CC/C=C\O  58.8 ± 0.5  +18.6 ± 0.5
N#C[C@H]1C[C@H]1CO>>N=C1OC[C@@H]2C[C@H]12  61.5 ± 0.5  -3.6 ± 0.5
N#C[C@H]1C[C@H]1CO>>N#CCC/C=C/O  67.6 ± 2.1  -8.5 ± 0.5
N#C[C@H]1C[C@H]1CO>>C=C1CC1C#N.O  78.0 ± 0.5  +24.7 ± 0.5
N#C[C@H]1C[C@H]1CO>>C[C@H](C#N)[C@@H]1CO1  84.2 ± 0.5  +6.2 ± 0.5
N#C[C@H]1C[C@H]1CO>>N=C=C1CC1CO  106.1 ± 0.5  +36.8 ± 0.5
C=C(N)/C(F)=C(/C)OC>>COC1(C)CC(N)=C1F  48.1 ± 0.6  +6.1 ± 0.6
C=C(N)/C(F)=C(/C)OC>>C=C(N)C(C)(F)C(C)=O  52.7 ± 2.1  -27.6 ± 0.6
C=C(N)/C(F)=C(/C)OC>>CC/C(N)=C(/F)C(C)=O  52.7 ± 0.7  -29.4 ± 0.6
C=C(N)/C(F)=C(/C)OC>>CO/C(C)=C(/F)C(C)=N  64.1 ± 0.6  -3.5 ± 0.6
C=C(N)/C(F)=C(/C)OC>>C=C(OC)/C(F)=C(/C)N  75.1 ± 0.6  -4.3 ± 0.6